Ring opening, calculated (gas phase, electronic energies; from a machine-learned potential)

barrier, reaction energy in eV
CC1=C(S)C=CCO1 | C=C/C=C(/S)C(C)=O | 1.12 ± 0.02 | 0.04 ± 0.02
CCC1C2=C(OC(C)=S)P21 | CC/C=C1P=C/1OC(C)=S | 0.94 ± 0.09 | -0.91 ± 0.03
C=C(C)C(=O)C12PN1S2 | C=C(C)/C([O-])=C1\S[N+]1=P | 1.68 ± 0.09 | 0.89 ± 0.03
O/N=C1/[C@@H]2C(CS)=CN[C@H]12 | O[N-]c1c[nH+]cc(CS)c1 | 0.14 ± 0.03 | -1.27 ± 0.03
C#CC1(C)N=CP1CC | C#C/C(C)=N\C=P/CC | 1.38 ± 0.03 | -0.11 ± 0.03
CC1=C(C)N(N)C1 | C=C(C)/C(C)=N/N | 1.01 ± 0.02 | -0.99 ± 0.02
C=C(N)C(SC)=C1COC1 | C=C(N)/C(=[S+]\C)C(=C)C[O-] | 2.02 ± 0.09 | 1.81 ± 0.09
O=C1SN=C=C1S | N#CC(=[SH+])C(=O)[S-] | 0.28 ± 0.09 | -0.64 ± 0.09
C[C@]1(CCl)C[C@@H]2O[C@@H]21 | CC1(CCl)[CH-][O+]=CC1 | 2.07 ± 0.09 | 0.83 ± 0.02
CCCOC1=C2SCC2S1 | CCCOC(=S)C1=CCS1 | 0.73 ± 0.03 | -1.38 ± 0.03
C[SiH]1COC1=C=C=N | C[SiH](C#CC#[NH+])C[O-] | 2.06 ± 0.09 | 1.82 ± 0.09
CCC1CC(C)=C1C(C)=S | C=C(C)/C(=C/CC)C(C)=S | 1.56 ± 0.03 | -0.04 ± 0.03
NOC1=CN(Br)O1 | NOC(=O)/C=N\Br | 0.71 ± 0.09 | -3.11 ± 0.02